Loss of ketene, calculated barrier and reaction energy (gas phase, electronic energies; products apart; closed-shell steps only; machine-learned potential, ±0.6 kcal/mol)

barrier, reaction energy in kcal/mol
C#COC(CC)ON>>C/C=C/ON.C=C=O  28.8  -10.1
C=NC(C)C(=C)O>>C/C=N/C.C=C=O  55.2  15.0
C=C(O)O[SiH](C)/C(F)=C/C>>C/C=C(\F)[SiH](C)O.C=C=O  46.8  11.7
CO/C=C(\F)C(C)=O>>C=C=O.CO/C=C\F  90.3  33.0